Lowest calculated barriers found (gas phase, electronic energies; products apart; closed-shell steps only; ±0.4 kcal/mol)

Reactant: OCC(F)Br
Product: Br.FC1CO1
Barrier: 59.0 kcal/mol
Reaction energy: 28.6 kcal/mol

Reactant: OCC(F)Br
Product: Br.O/C=C/F
Barrier: 59.2 kcal/mol
Reaction energy: 23.4 kcal/mol

Reactant: OCC(F)Br
Product: OC(F)CBr
Barrier: 61.4 kcal/mol
Reaction energy: -9.3 kcal/mol

Reactant: OCC(F)Br
Product: Br.O=CCF
Barrier: 66.9 kcal/mol
Reaction energy: 13.1 kcal/mol

Reactant: OCC(F)Br
Product: F.O=CCBr
Barrier: 70.4 kcal/mol
Reaction energy: 3.9 kcal/mol

Reactant: OCC(F)Br
Product: F.O/C=C\Br
Barrier: 71.0 kcal/mol
Reaction energy: 8.8 kcal/mol

Reactant: OCC(F)Br
Product: BrC1CO1.F
Barrier: 71.1 kcal/mol
Reaction energy: 26.5 kcal/mol

Reactant: OCC(F)Br
Product: F.O/C=C/Br
Barrier: 71.5 kcal/mol
Reaction energy: 13.3 kcal/mol

Reactant: OCC(F)Br
Product: C=C(F)Br.O
Barrier: 79.7 kcal/mol
Reaction energy: 15.9 kcal/mol

Reactant: OCC(F)Br
Product: O=CC(F)Br.[H][H]
Barrier: 98.3 kcal/mol
Reaction energy: 30.9 kcal/mol